Computed reactions, easiest found (electronic energies, gas phase; reactants and products apart; from a machine-learned potential, ±0.6 kcal/mol)

Reactions of CSC(=S)OC(=O)F
1. CSC(=O)SC(=O)F; Ea = 19 kcal/mol, ΔE -8 kcal/mol  ([1,3] shift of a group)
2. CSC(=O)F.O=C=S; Ea = 36 kcal/mol, ΔE -20 kcal/mol
3. CC(=S)SOC(=O)F; Ea = 53 kcal/mol, ΔE 8 kcal/mol
4. COC(=O)F.S=C=S; Ea = 72 kcal/mol, ΔE -7 kcal/mol
5. OC1(F)CSC(=S)O1; Ea = 82 kcal/mol, ΔE -7 kcal/mol
Reactions of COC(O)C(S)=C=C=O
1. COC(O)C(=S)C=C=O; Ea = 29 kcal/mol, ΔE -22 kcal/mol  ([1,3] hydrogen shift)
2. COC(=O)C(S)C=C=O; Ea = 31 kcal/mol, ΔE -34 kcal/mol
3. CO.O=C=C=C(S)C=O; Ea = 42 kcal/mol, ΔE 11 kcal/mol  (loss of methanol)
4. C=O.O=C=C/C(S)=C/O; Ea = 46 kcal/mol, ΔE 2 kcal/mol  (loss of formaldehyde)
5. COC1OC(O)=C=C1S; Ea = 62 kcal/mol, ΔE 21 kcal/mol
Reactions of C=CC(=C)C.O=C1C=CC(=O)C(CCl)=C1
1. CC1=CC[C@@]2(CCl)C(=O)C=CC(=O)[C@H]2C1; Ea = 14 kcal/mol, ΔE -38 kcal/mol  ([4+2] cycloaddition)
2. CC1=CC[C@@H]2C(=O)C=CC(=O)[C@]2(CCl)C1; Ea = 17 kcal/mol, ΔE -38 kcal/mol  ([4+2] cycloaddition)
3. CC1=CCOC2(C=CC(=O)C=C2CCl)C1; Ea = 25 kcal/mol, ΔE -18 kcal/mol  ([4+2] cycloaddition)
4. C=C=C(C)C[C@@H]1C(=O)C=CC(=O)[C@H]1CCl; Ea = 37 kcal/mol, ΔE -4 kcal/mol  (addition)